Calculated reaction energies (gas phase, no zero-point energy; relative to separate molecules; products apart, ions in contact; closed-shell steps only)

reaction, reaction energy (kcal/mol)
FC1(F)COC1.OCOOF>>C=O.F.[O-][O+]1COCC1(F)F,-26 ± 1
N#CC(=O)C#CC1=CON1>>N#CC(=O)C#CC(=N)C=O,-53 ± 1
N#CC(=O)C#CC1=CON1>>N#CC1=C=C=C2NOC2O1,53 ± 1
N#CC(=O)C#CC1=CON1>>N#CC(=O)C#CC1[C]ON1,43 ± 1
CC(=S)SSN.F[C@@]12C=C[C@@H]1O2>>C=C(SSN)S[C@@H]1C[C@@]2(F)O[C@@H]12,-35 ± 1
COC1=C(C)NC1CCl>>CO/C(=C/CCl)C(C)=N,-19 ± 1
COC1=C(C)NC1CCl>>C=C1NC(C)=C1OC.Cl,18 ± 1
COC1=C(C)NC1CCl>>[CH2-]C1=C(OC)C(CCl)[NH2+]1,50 ± 1
C=C(C)/C(=N\C)OC#N>>C=NC(OC#N)=C(C)C,7 ± 1
C=C(C)/C(=N\C)OC#N>>CC1=C(OC#N)N(C)C1,22 ± 1
C=C(C)/C(=N\C)OC#N>>C=C1CC(=N)O/C1=N/C,-20 ± 1
C=N/C(C#N)=C\CC>>CCC1CN=C1C#N,8 ± 1
C=C1/C(=C\C)OCC1CC>>C=CC1=C(C)C(CC)CO1,-3 ± 1
C=C1/C(=C\C)OCC1CC>>C=C(C#CC)C(CC)CO,24 ± 1
CC[C@@H](SC)[C@@H](C)N>>C/C=C/C(C)N.CS,22 ± 1
CC[C@@H](SC)[C@@H](C)N>>C=CC(CC)SC.N,16 ± 1
C/C(=C\Br)NN.ClC1=CCSC1>>C/C(=N\N)[C@@H](Br)[C@@H]1CSC[C@H]1Cl,-37 ± 1
C/C(=C\Br)NN.ClC1=CCSC1>>C/C(=N/N)[C@@H](Br)[C@]1(Cl)CCSC1,-33 ± 1
C/C(=C\Br)NN.ClC1=CCSC1>>C=C(NN)[C@@H](Br)[C@@H]1CSC[C@H]1Cl,-27 ± 1
C/C(=C\Br)NN.ClC1=CCSC1>>C/C(=N/N)[C@@H](Br)[C@H]1CSC[C@@H]1Cl,-36 ± 1
C/C(=C\Br)NN.ClC1=CCSC1>>C/C(=C\Br)NN[C@@H]1CSC[C@H]1Cl,-21 ± 1
C=C[C@@H]1[SiH2][C@H](C)O[C@@]1(C)CC>>C/C=C/[SiH2]C(C)O/C(C)=C/C,12 ± 1
N=CC(=O)OON>>N=CC(=O)[O-].[NH2+]=O,-5 ± 1
C[C@@]12C[C@@H]1NSSN2>>C[C@@]1([NH+]=S)C[C@@H]1N[S-],30 ± 2
C[C@@]12C[C@@H]1NSSN2>>CC1=NSSNC1C,-17 ± 1